Computed reactions, easiest found (electronic energies, gas phase; reactants and products apart; closed-shell steps only)

reaction, barrier, reaction energy (kcal/mol)
OC(S)C#CCN1CC1>>O.S=CC#CCN1CC1  40.8 ± 0.6  7.7 ± 0.6
OC(S)C#CCN1CC1>>O=CC#CCN1CC1.S  46.2 ± 0.6  10.9 ± 0.6
OC(S)C#CCN1CC1>>OC=C=C(S)CN1CC1  51.7 ± 0.7  -5.4 ± 0.6
OC(S)C#CCN1CC1>>OC1S/C1=C/CN1CC1  57.9 ± 0.6  -12.5 ± 0.6
OC(S)C#CCN1CC1>>C=C=C(CN=C)C(O)S  61.4 ± 0.7  -21.1 ± 0.6
OC(S)C#CCN1CC1>>C#CCN1CC1.OC=S  63.1 ± 2.1  9.0 ± 0.6
OC(S)C#CCN1CC1>>O.SC=C=C=CN1CC1  71.6 ± 0.7  13.7 ± 0.6
CC(S)(CCS)NN>>CC1(CCS)NS1.N  61.4 ± 2.1  3.9 ± 0.6
CC(S)(CCS)NN>>CC(N)(CCS)NS  68.6 ± 2.1  -12.1 ± 0.6
CC(S)(CCS)NN>>C.NNC(=S)CCS  75.1 ± 0.6  0.7 ± 0.6
CC(S)(CCS)NN>>CC(=S)CCS.NN  82.0 ± 0.6  19.7 ± 0.6
CC(S)(CCS)NN>>C=S.CC(C)(S)NN  90.5 ± 0.6  25.7 ± 0.6
C/C(N)=C\Cl.S=C1C=C1>>CC(=[NH2+])[C@@H](Cl)[C@@H]1C=C1[S-]  4.8 ± 0.6  -12.2 ± 0.6
C/C(N)=C\Cl.S=C1C=C1>>CC(=[NH2+])[C@@H](Cl)[C@H]1C=C1[S-]  8.4 ± 0.6  -7.4 ± 0.6
C=C/C=C(/C)C(=C)C(=O)F>>CC1=C(C(=O)F)CCC=C1  26.6 ± 0.7  -21.9 ± 0.7
CC(=O)N1O[C@@H]2C[C@@H]21>>CC(=O)/N=C\CC=O  32.6 ± 2.1  -67.4 ± 0.6
CC(=O)N1O[C@@H]2C[C@@H]21>>CC(=O)/N=C/CC=O  34.3 ± 2.1  -68.5 ± 0.6
CC(=O)N1O[C@@H]2C[C@@H]21>>CC(=O)CC1C=NO1  75.1 ± 0.7  -19.7 ± 0.6
CC#C/C=N\Br>>C/C(Br)=C1C=N\1  48.5 ± 2.0  6.3 ± 0.4
CC#C/C=N\Br>>CC#C[C]NBr  61.0 ± 0.5  20.7 ± 0.4
CC#C/C=N\Br>>Br/N=C\C1=CC1  74.1 ± 0.4  22.2 ± 0.4
CC#C/C=N\Br>>C=C=C=CNBr  84.2 ± 0.4  18.5 ± 0.4
CC1OP/C1=C(\O)[SiH3]>>C/C=C(/[PH2]=O)C(=O)[SiH3]  38.7 ± 0.6  -17.1 ± 0.6
CC1OP/C1=C(\O)[SiH3]>>C/C=C(\[PH2]=O)C(=O)[SiH3]  41.0 ± 0.6  -18.9 ± 0.6
CC1OP/C1=C(\O)[SiH3]>>C[C@@H]1OP2[C@H]1[C@]2(O)[SiH3]  44.3 ± 0.7  -1.6 ± 0.6
CC1OP/C1=C(\O)[SiH3]>>CC=C=C(O)[SiH3].O=P  52.8 ± 0.6  33.8 ± 0.6
CC1OP/C1=C(\O)[SiH3]>>C[C@@H]1OP[C@@H]1C(=O)[SiH3]  58.9 ± 0.7  -2.6 ± 0.6
CC1OP/C1=C(\O)[SiH3]>>CC=O.OC([SiH3])=C=P  64.8 ± 0.6  31.8 ± 0.6
NCC(N)(NBO)PO>>NC1(PO)C[NH2+][BH-](O)N1  13.7 ± 0.6  5.2 ± 0.6
NCC(N)(NBO)PO>>NCC([NH3+])(NBO)[P-]O  46.5 ± 0.7  36.3 ± 0.7
NCC(N)(NBO)PO>>NCC([NH3+])(/N=[BH-]/O)PO  48.6 ± 0.6  39.1 ± 0.6
NCC(N)(NBO)PO>>NCC(N)(P)NB(O)O  57.9 ± 0.6  -23.6 ± 0.6
NCC(N)(NBO)PO>>N.N/C=C(\NBO)PO  75.4 ± 0.6  8.5 ± 0.6